Isomers by computed energy, kcal/mol (gas phase, no zero-point energy; best shapes found; ±0.5 kcal/mol)

CCNC1=CCC(C)O1 < CC/N=C/C=C/C(C)O < CCNC=C=CC(C)O
0, 10, 30

CC(=O)C=C=CO < CC1O/C1=C\C=O < CC(O)C#CC=O < CC1C(=O)/C1=C\O < CCOC#CC=O < CC1OC1=C=CO < C[C@@H]1C#C[C@@H](O)O1
0, 6, 10, 16, 22, 34, 67